Computed reactant, transition state and product (gas phase, electronic energies; ±0.6 kcal/mol)

C[C@H]1SS[C@H](C)C(=O)S1 → C=CSSC(C)C(O)=S

17
reactant, positions in Å
C 1.3 2.5 1.5
C 0.3 1.4 1.1
S -0.3 1.8 -0.6
S -1.6 0.3 -0.8
C -0.5 -1.1 -1.1
C -1.3 -2.3 -1.5
C 0.4 -1.4 0.1
O 0.8 -2.5 0.4
S 1.2 -0.2 1.2
H 2.1 2.6 0.8
H 0.8 3.5 1.5
H 1.7 2.3 2.5
H -0.6 1.4 1.7
H 0.2 -0.7 -1.9
H -1.8 -2.0 -2.4
H -2.0 -2.6 -0.7
H -0.6 -3.1 -1.7

17
transition state, 55.7 kcal/mol above the reactant
C 1.6 1.9 0.9
C 0.2 1.9 0.8
S -0.4 2.0 -0.8
S -1.8 0.5 -0.8
C -0.6 -0.9 -0.9
C -1.4 -2.2 -0.8
C 0.4 -0.7 0.2
O 1.6 -0.4 -0.2
S -0.1 -0.7 1.8
H 1.8 0.8 0.5
H 2.1 2.4 0.1
H 2.0 2.1 1.9
H -0.5 1.8 1.7
H -0.1 -0.9 -1.9
H -2.2 -2.3 -1.6
H -1.9 -2.2 0.2
H -0.8 -3.1 -0.9

17
product, 18.6 kcal/mol relative to the reactant
C 1.4 2.7 1.0
C 0.2 2.3 0.7
S -0.4 2.0 -0.9
S -1.6 0.5 -0.7
C -0.6 -1.0 -0.8
C -1.5 -2.2 -0.8
C 0.4 -1.0 0.3
O 1.6 -0.6 -0.2
S 0.2 -1.4 1.8
H 2.2 -0.6 0.6
H 2.2 2.8 0.2
H 1.7 2.9 2.0
H -0.5 2.1 1.5
H -0.0 -1.0 -1.8
H -2.2 -2.2 -1.6
H -2.0 -2.3 0.1
H -0.9 -3.1 -0.9

Bond lengths, start to saddle to product (Å; atoms in order): C1–H10 1.09, 1.27, 3.41; C2–S9 1.83, 2.81, 3.83; O8–H10 5.29, 1.41, 0.97


C[Si]1(S)CN=C(Cl)SC1 → C[Si]1([S-])C[NH+]=C(Cl)SC1 ([1,4] hydrogen shift)

17
reactant, positions in Å
C -1.6 -1.0 1.6
Si -0.2 -0.4 0.5
S 1.6 -1.5 1.1
C -0.5 -0.5 -1.3
N 0.7 -0.1 -2.1
C 1.3 0.9 -1.8
Cl 2.6 1.4 -2.8
S 1.2 2.2 -0.5
C 0.1 1.4 0.8
H -1.3 -0.9 2.7
H -1.7 -2.1 1.5
H -2.5 -0.5 1.4
H 2.3 -1.1 -0.0
H -0.8 -1.5 -1.6
H -1.3 0.2 -1.5
H -0.9 1.9 0.8
H 0.6 1.6 1.7

17
transition state, 24.6 kcal/mol above the reactant
C 1.4 -0.1 -2.1
Si 0.7 -0.0 -0.3
S 2.0 0.3 1.2
C -0.6 1.3 0.0
N -0.6 1.1 1.5
C -1.3 0.1 2.0
Cl -1.3 -0.1 3.7
S -1.9 -1.2 1.1
C -0.5 -1.5 -0.1
H 2.0 0.8 -2.3
H 0.6 -0.2 -2.8
H 2.0 -1.0 -2.2
H 0.5 1.1 1.8
H -1.6 1.1 -0.4
H -0.3 2.3 -0.1
H -0.9 -1.7 -1.0
H 0.0 -2.4 0.3

17
product, 16.2 kcal/mol relative to the reactant
C 1.2 -0.1 -2.1
Si 0.9 -0.2 -0.3
S 2.3 -0.4 1.1
C -0.3 1.3 0.1
N -0.7 1.1 1.5
C -1.1 0.0 2.1
Cl -1.6 0.2 3.7
S -1.3 -1.5 1.4
C -0.5 -1.6 -0.2
H 1.9 0.8 -2.3
H 0.3 0.0 -2.7
H 1.8 -1.0 -2.5
H -0.6 1.9 2.1
H -1.2 1.3 -0.5
H 0.2 2.2 0.0
H -1.2 -1.5 -0.9
H 0.0 -2.6 -0.1

Bond lengths, start to saddle to product (Å; atoms in order): S3–H13 1.34, 1.85, 3.85; N5–H13 2.77, 1.17, 1.01